Calculated reactions and barriers (gas phase, electronic energies; products apart; closed-shell steps only; ±0.6 kcal/mol)

FC1=NC[CH:1]([CH2:2][SH:3])[S:4]1 → FC1=NC[CH:1]([SH:3])[CH2:2][S:4]1 (rearrangement): broken C1–S4, C2–S3; formed C1–S3, C2–S4; barrier 58.1 kcal/mol, energy change -0.6 kcal/mol

FC1=NC[CH:1]([CH2:2]S)[S:3]1 → F/C(=N/C/[CH:1]=[CH:2]/S)[SH:3] (rearrangement): broken C1–S3, C2–H4; formed S3–H4; barrier 68.1 kcal/mol, energy change 21.2 kcal/mol

FC1=N[CH2:1][CH:2](CS)[S:3]1 → FC(/N=[CH:1]\[CH2:2]CS)=[S:3] (rearrangement): broken C1–H4, C2–S3; formed C2–H4; barrier 69.2 kcal/mol, energy change 15.7 kcal/mol

FC1=[N:1][CH2:2]C(CS)S1 → FC1=[NH+:1][CH-:2]C(CS)S1 ([1,2] hydrogen shift): broken C2–H3; formed N1–H3; barrier 81.7 kcal/mol, energy change 50.2 kcal/mol

FC1=NC[CH:1]([CH2:2][SH:3])S1 → FC1=NC[CH2:1]S1.[CH2:2]=[S:3] (fragmentation): broken C1–C2, S3–H4; formed C1–H4; barrier 85.4 kcal/mol, energy change 28.7 kcal/mol


CC([NH2:1])(/[CH:2]=[N:3]/CCl)[CH2:4][OH:5] → CC([NH2:1])([CH2:2][NH:3]CCl)[CH:4]=[O:5] (rearrangement): broken N1–H6, C4–H7, O5–H8; formed N1–H8, C2–H7, N3–H6; barrier 66.1 kcal/mol, energy change -5.5 kcal/mol

CC(CO)([NH2:1])/[CH:2]=[N:3]/CCl → C[C@]1(CO)[NH:1][C@H:2]1[NH:3]CCl (rearrangement): broken N1–H4; formed N1–C2, N3–H4; barrier 66.6 kcal/mol, energy change 17.9 kcal/mol

OC[C:2](/C=N/CCl)([CH3:1])[NH2:3] → OC[C:2](/C=N/CCl)=[CH2:1].[NH3:3] (loss of ammonia): broken C1–H4, C2–N3; formed N3–H4; barrier 75.2 kcal/mol, energy change 18.5 kcal/mol

C[C:1](N)(/C=N/CCl)[CH2:2][OH:3] → C[CH:1](N)/C=N/CCl.[CH2:2]=[O:3] (loss of formaldehyde): broken C1–C2, O3–H4; formed C1–H4; barrier 88.1 kcal/mol, energy change 26.8 kcal/mol


CC1(Br)COCC([NH2:2])=[CH:1]1 → CC1(Br)COCC(=[NH:2])[CH2:1]1 ([1,3] hydrogen shift): broken N2–H3; formed C1–H3; barrier 67.4 kcal/mol, energy change -0.8 kcal/mol

CC1(Br)[CH:1]=C(N)[CH2:2][O:3][CH2:4]1 → CC(Br)([CH2:1]C(N)=[CH2:2])[CH:4]=[O:3] (rearrangement): broken C2–O3, C4–H5; formed C1–H5; barrier 78.8 kcal/mol, energy change 3.1 kcal/mol

C[C:1]1([Br:2])[CH:3]=C(N)CO[CH2:4]1 → C[C:1]1=[CH:4]OCC(N)=[CH:3]1.[BrH:2] (loss of hydrogen bromide): broken C1–Br2, C3–H5, C4–H6; formed Br2–H5, C3–H6; barrier 82.3 kcal/mol, energy change 17.7 kcal/mol

NC1=C[C:2](Br)([CH3:1])CO[CH2:3]1 → NC1=[CH:3]OC[C:2](Br)=C1.[CH4:1] (loss of methane): broken C1–C2, C3–H4; formed C1–H4; barrier 84.8 kcal/mol, energy change 24.6 kcal/mol


C/C(=C\N)[C:2](F)(C=[CH2:1])[CH2:3][NH2:4] → CC(=C\N)/[C:2](F)=C/[CH3:1].[CH2:3]=[NH:4] (fragmentation): broken C2–C3, N4–H5; formed C1–H5; barrier 49.5 kcal/mol, energy change 17.7 kcal/mol

C=[CH:1][C:2](F)(CN)/C(C)=C/[NH2:3] → C/C(C=[NH:3])=[C:2](\F)CN.C=[CH2:1] (loss of ethylene): broken C1–C2, N3–H4; formed C1–H4; barrier 99.4 kcal/mol, energy change 23.8 kcal/mol

C/C(C(F)(CN)[CH:2]=[CH2:1])=[CH:3]\N → CC1=[C:3](N)[CH2:1][CH2:2]C1(F)CN (rearrangement): broken C3–H4; formed C1–C3, C2–H4; barrier 101.7 kcal/mol, energy change -25.1 kcal/mol